Calculated reactions and barriers (gas phase, no zero-point energy)

CONC[C:3]1(C)/C(=[CH:1]/C)[O:2]1 → CONC[C@@:3]1(C)C(=[O:2])[C@H:1]1C ([1,3] shift of a group): broken O2-C3; formed C1-C3; activation energy 108 ± 9 kJ/mol   ΔE = -18 ± 3 kJ/mol

C[C@@H:1]1C(F)=N[C@H:2]1Cl → C/[CH:1]=C(F)/N=[CH:2]/Cl (ring opening): broken C1-C2; activation energy 134 ± 2 kJ/mol   ΔE = -14 ± 2 kJ/mol

C[C@@H]1[C:1](F)=N[C@H:2]1[Cl:3] → C[C@@H]1[C@@:1](F)([Cl:3])N=[CH:2]1 ([1,3] shift of a group): broken C2-Cl3; formed C1-Cl3; activation energy 238 ± 2 kJ/mol   ΔE = 20 ± 2 kJ/mol

C[C@@H:1]1C(F)=[N:2][C@H]1Cl → C[C:1]1=C(F)[NH:2]C1Cl (rearrangement): broken C1-H3; formed N2-H3; activation energy 370 ± 2 kJ/mol   ΔE = 46 ± 2 kJ/mol